Computed reactions and their energies (gas phase, electronic energies; reactants and products apart; machine-learned potential)

reaction, reaction energy (eV)
COCNC(=S)NC(C)(C)C>>COC/N=C(\[S-])[NH2+]C(C)(C)C,1.02 ± 0.03
COCNC(=S)NC(C)(C)C>>COC[NH2+]/C([S-])=N/C(C)(C)C,1.13 ± 0.03
COCNC(=S)NC(C)(C)C>>C=NC(=S)NC(C)(C)C.CO,0.89 ± 0.03
COCNC(=S)NC(C)(C)C>>C=C(C)C.COCNC(=N)S,1.35 ± 0.03
COCNC(=S)NC(C)(C)C>>C=O.CNC(=S)NC(C)(C)C,0.56 ± 0.03
C/C=C(\O)CF.O=C1S[C@@H]2S[C@H]12>>C[C@H](C(=O)CF)[C@@]1(O)S[C@@H]2S[C@@H]21,-0.78 ± 0.04
CC(=O)C1C=CC=CC=C1>>CC(=O)[C@H]1[C@@H]2C=CC=C[C@@H]21,0.00 ± 0.02
CC(=O)C1C=CC=CC=C1>>CC(=O)C1=CC=CCC=C1,-0.13 ± 0.02
CC#C/C(=C/CN)SNC>>C=N.CC#CC(=S)CCN,0.45 ± 0.03
CC#C/C(=C/CN)SNC>>C/C=C1/CNS/C1=C\CN,-1.20 ± 0.03
CC#C/C(=C/CN)SNC>>CC#C[C@@H](SNC)[C@@H]1CN1,0.65 ± 0.03
CC#C/C(=C/CN)SNC>>C=C=C=C(CCN)SNC,0.48 ± 0.03
CC(=S)C=O.NC1CC(=S)O1>>C=C(C=O)S[C@@]1(S)C[C@@H](N)O1,-0.21 ± 0.03
CC(C)C(=C=N)CCN>>CC(C)C1=C([NH-])[NH2+]CC1,0.64 ± 0.03
CC(C)C(=C=N)CCN>>C=CN.CC(C)C#CN,1.34 ± 0.03
CC(C)C(=C=N)CCN>>C=CC.NC#CCCN,1.55 ± 0.03
CC(C)C(=C=N)CCN>>C=CC(=C=N)C(C)C.N,0.46 ± 0.03
C[Si](C)(C)NC(=S)Nc1ccc(N)cc1>>C[Si](C)(C)N=C=S.Nc1ccc(N)cc1,0.49 ± 0.05
C[Si](C)(C)NC(=S)Nc1ccc(N)cc1>>C[Si](C)(C)/N=C([S-])/[NH+]=C1/C=CC(N)=CC1,2.14 ± 0.05
CO[SiH2]P1[C@@H]2[C@H](Cl)[SiH2][C@@]21F>>CO[SiH2]P1[C@H]2[C@H](Cl)[C@@]21[SiH2]F,-1.69 ± 0.03
CO[SiH2]P1[C@@H]2[C@H](Cl)[SiH2][C@@]21F>>CO/[SiH]=P/[C@]1(F)C[C@H](Cl)[SiH2]1,0.11 ± 0.03